Partners for N#CCBr: lowest calculated barriers found (gas phase, no zero-point energy; relative to separate molecules; products in contact; closed-shell steps only; from a machine-learned potential)

barrier and reaction energy in kJ/mol
methyl vinyl ether → COC(C)N=C=CBr   154 ± 2   +11 ± 2
water → N=C(O)CBr   226 ± 1   -54 ± 1
formonitrile oxide → BrCc1ncno1   55 ± 2   -231 ± 2
phenol → N=C(CBr)C1C=CC=CC1=O   122 ± 3   +32 ± 3
ozone → BrCC1=NOOO1   77 ± 2   -84 ± 2
acetic acid → CC(=O)OC(=N)CBr   87 ± 2   -19 ± 2
methylborane → CBN=CCBr   20 ± 2   -178 ± 2
hydrogen bromide → N=C(Br)CBr   135 ± 1   -33 ± 2
hydroxylamine → N#CC[NH2+]O.[Br-]   194 ± 2   -45 ± 2
formic acid → N=C(CBr)OC=O   91 ± 2   -16 ± 2
hydrogen fluoride → N=C(F)CBr   197 ± 1   -25 ± 1
furan → BrCC1=N[C@@H]2C=C[C@H]1O2   129 ± 3   +42 ± 3
cyclopentadiene → N=C(CBr)C1C=CC=C1   140 ± 3   -45 ± 3
hydrogen chloride → N=C(Cl)CBr   158 ± 1   -28 ± 1
boron trifluoride → FB(F)/N=C(\F)CBr   143 ± 2   +46 ± 2